Loss of hydrogen cyanide, calculated reaction energy (gas phase, electronic energies; products apart; closed-shell steps only; from a machine-learned potential, ±0.6 kcal/mol)

reaction energy in kcal/mol
C=NOC1=CCC=C1 | C#N.O=C1C=CCC1 | -40.0
C=NC(CN)C(=S)S | C#N.NCC=C(S)S | +11.2
C=CC(N=C)OCC | C#N.C/C=C\OCC | +0.4
C=NC/N=C\Cl | C#N.C=NCCl | +5.9
CC(CO)C(=C=S)C=N | C#N.CC(C=C=S)CO | +14.2